Computed reactions and barriers (gas phase, electronic energies; relative to separate molecules)

reactant: CO[CH:4]=[CH2:3].O=[C:2]=[CH:1]C1CC1
product: CO[C@H:4]1[C:2](=O)[C@H:1](C2CC2)[CH2:3]1
bonds: formed C1–C3, C2–C4
barrier: 26.8 ± 0.4 kcal/mol
reaction energy: -21.2 ± 0.4 kcal/mol

reactant: CO[CH:4]=[CH2:3].O=[C:2]=[CH:1]C1CC1
product: CO[C@H:4]1[C@H:1](C2CC2)[C:2](=O)[CH2:3]1
bonds: formed C1–C4, C2–C3
barrier: 39.1 ± 2.0 kcal/mol
reaction energy: -24.8 ± 0.4 kcal/mol

reactant: C(=[CH:1]C1CC1)=[O:2].CO[CH:4]=[CH2:3]
product: CO[CH:4]([O:2]C#[C:1]C1CC1)[CH3:3]
bonds: broken C1–H5; formed O2–C4, H5–C3
barrier: 40.0 ± 0.4 kcal/mol
reaction energy: 7.6 ± 0.4 kcal/mol

reactant: CO[CH:3]=[CH2:2].O=C=CC1C[CH2:1]1
product: CO[C@@H:3]([C@@H:1]1C[C@@H]1C=C=O)[CH3:2]
bonds: broken C1–H4; formed C1–C3, H4–C2
barrier: 87.5 ± 0.5 kcal/mol
reaction energy: -23.3 ± 0.4 kcal/mol

---

reactant: C1CC(=[S:4])C1=[O:3].N#CO[C:1](F)=[NH:2]
product: N#CO[C:1]1(F)[NH:2][S:4]C2=C(CC2)[O:3]1
bonds: formed C1–O3, N2–S4
barrier: 23.4 ± 0.9 kcal/mol
reaction energy: -9.3 ± 0.8 kcal/mol

reactant: N=C(F)O[C:2]#[N:1].S=C1C[CH2:4]C1=[O:3]
product: N=C(F)O[C:2](=[NH:1])[O:3]C1=[CH:4]CC1=S
bonds: broken C4–H5; formed N1–H5, C2–O3
barrier: 34.7 ± 0.8 kcal/mol
reaction energy: -17.9 ± 0.8 kcal/mol